Calculated relative energies of isomers, kJ/mol (electronic energies, gas phase; best shapes found)

CC/N=C(/N)C=N < C/C=N/C(N)=C\N < C[C@@H]1N=C(N)[C@@H]1N < C=CN/C(N)=C\N < CC1N=C(N)[CH-][NH2+]1
0, 16 ± 2, 17 ± 2, 41 ± 2, 112 ± 2

O=CC=C1CCC1 < O/C=C\C1=CCC1 ≈ O/C=C/C1=CCC1 < C1=CC2(CCC2)O1 < O/C=C\[C@]12C[C@H]1C2
0, 36 ± 1, 36 ± 1, 104 ± 1, 123 ± 1

C/C(N)=C(/Cl)C=O < C/C(N)=C1\OC1Cl < CC(N)=C=COCl
0, 175 ± 2, 305 ± 2

CC12CCC1=CBN2O < CC12CCC1=C[BH-]1O[NH+]12 < CC12CCC1=C[BH-]1[OH+]N12
0, 10 ± 3, 84 ± 3